Calculated reaction energies (gas phase, electronic energies; reactants and products apart; closed-shell steps only)

{
 "reactant": "CC(C)N(O)CO",
 "reactions_kj_mol": [
  {
   "product": "C=O.CC(C)NO",
   "reaction_energy": 79,
   "error": 2,
   "type": "loss of formaldehyde"
  },
  {
   "product": "CC(C)=NCO.O",
   "reaction_energy": -106,
   "error": 2,
   "type": "loss of water"
  },
  {
   "product": "CC(C)/N=C/O.O",
   "reaction_energy": -146,
   "error": 2,
   "type": "loss of water"
  },
  {
   "product": "CC(C)NC(O)O",
   "reaction_energy": -174,
   "error": 2
  }
 ]
}

---

{
 "reactant": "CC(=S)ON",
 "reactions_kj_mol": [
  {
   "product": "CC(=O)SN",
   "reaction_energy": -161,
   "error": 1,
   "type": "[1,3] shift of a group"
  },
  {
   "product": "C=C(S)ON",
   "reaction_energy": 74,
   "error": 2,
   "type": "[1,3] hydrogen shift"
  },
  {
   "product": "CC1(S)NO1",
   "reaction_energy": 65,
   "error": 1
  },
  {
   "product": "C=C=S.NO",
   "reaction_energy": 145,
   "error": 1
  },
  {
   "product": "C[C]S.N=O",
   "reaction_energy": 369,
   "error": 8
  }
 ]
}

---

{
 "reactant": "C=CC/C=C(\\N)C(=C)N",
 "reactions_kj_mol": [
  {
   "product": "C=CCC1CC(N)=C1N",
   "reaction_energy": 41,
   "error": 3,
   "type": "ring closure (ring of 4)"
  },
  {
   "product": "NC1=C(N)[C@@H]2C[C@@H]2CC1",
   "reaction_energy": -46,
   "error": 3
  },
  {
   "product": "C=CCCC(=N)C(=C)N",
   "reaction_energy": -15,
   "error": 3,
   "type": "[1,3] hydrogen shift"
  },
  {
   "product": "NC1=C(N)[C@@H]2C[C@H]2CC1",
   "reaction_energy": 310,
   "error": 9
  },
  {
   "product": "C=C1CC1/C(N)=C(\\C)N",
   "reaction_energy": 81,
   "error": 3
  }
 ]
}

---

{
 "reactant": "C=C=C=C1C=CC1(C)N",
 "reactions_kj_mol": [
  {
   "product": "C=C=C=C=C/C=C(\\C)N",
   "reaction_energy": -21,
   "error": 3,
   "type": "ring opening"
  },
  {
   "product": "C=C=C=C=C/C=C(/C)N",
   "reaction_energy": -32,
   "error": 3,
   "type": "ring opening"
  },
  {
   "product": "C=CC#C/C=C\\C(C)=N",
   "reaction_energy": -98,
   "error": 3
  },
  {
   "product": "C=C=C=C(C=C)C(C)=N",
   "reaction_energy": -58,
   "error": 3
  },
  {
   "product": "CC#CC1=C[C@@H]2C[C@]12N",
   "reaction_energy": 33,
   "error": 3
  }
 ]
}

---

{
 "reactant": "CB1CN1C.NC#CCNS",
 "reactions_kj_mol": [
  {
   "product": "CB(SNCC#CN)N(C)C",
   "reaction_energy": -245,
   "error": 3
  }
 ]
}

---

{
 "reactant": "C=C1C[C@@H](N)[C@](C)(N)[C@@H](Cl)O1",
 "reactions_kj_mol": [
  {
   "product": "C=C(C)O[C@H](Cl)[C@@](C)(N)C=N",
   "reaction_energy": 48,
   "error": 3
  },
  {
   "product": "CC1=[O+][C-](Cl)[C@@](C)(N)[C@H](N)C1",
   "reaction_energy": 188,
   "error": 3,
   "type": "[1,4] hydrogen shift"
  },
  {
   "product": "C=C1C[C@@H](N)C(=C)[C@@H](Cl)O1.N",
   "reaction_energy": 80,
   "error": 3,
   "type": "loss of ammonia"
  },
  {
   "product": "C[C@]12N[C@](C)(C[C@H]1N)O[C@@H]2Cl",
   "reaction_energy": -44,
   "error": 3
  },
  {
   "product": "C[C@]1(N)[C@H](N)CC(=O)C[C@@H]1Cl",
   "reaction_energy": -87,
   "error": 3,
   "type": "[1,3] shift of a group"
  },
  {
   "product": "C[C@@]12C[C@@H](N)[C@@](N)(C1)[C@@H](Cl)O2",
   "reaction_energy": -66,
   "error": 3
  }
 ]
}